Calculated reactions (gas phase, electronic energies)

Reactant: C=CC([O-])(C=C)P(C)C
Product: C=CC(O)(C=C)P([CH2-])C
Barrier: 16.6 ± 0.6 kcal/mol

Reactant: C=CC([O-])(C=C)P(C)C
Product: [CH-]=CC(O)(C=C)P(C)C
Barrier: 23.6 ± 0.6 kcal/mol

Reactant: C=CC([O-])(C=C)P(C)C
Product: C=C[C-](C=C)OP(C)C
Barrier: 26.7 ± 2.1 kcal/mol

Reactant: C=CC([O-])(C=C)P(C)C
Product: C=CO[C-](C=C)P(C)C
Barrier: 44.8 ± 0.7 kcal/mol

Reactant: C=CC([O-])(C=C)P(C)C
Product: C=CC1(P(C)C)[CH-]CO1
Barrier: 56.7 ± 0.6 kcal/mol

Reactant: N#C[CH-]N
Product: [C-]#N.[CH]N
Barrier: 37.0 ± 0.3 kcal/mol

Reactant: N#C[CH-]N
Product: N=C=C[NH-]
Barrier: 69.9 ± 0.3 kcal/mol

Reactant: N#C[CH-]N
Product: [NH-]C#CN
Barrier: 92.5 ± 0.6 kcal/mol

Reactant: C=CC([O-])(C=C)c1ccc(Cl)cc1
Product: C=CC(O)(C=C)c1[c-]cc(Cl)cc1
Barrier: 18.2 ± 0.9 kcal/mol

Reactant: C=CC([O-])(C=C)c1ccc(Cl)cc1
Product: [CH-]=CC(O)(C=C)c1ccc(Cl)cc1
Barrier: 22.3 ± 0.9 kcal/mol

Reactant: C=CC([O-])(C=C)c1ccc(Cl)cc1
Product: C=CO[C-](C=C)c1ccc(Cl)cc1
Barrier: 33.6 ± 1.0 kcal/mol

Reactant: C=CC([O-])(C=C)c1ccc(Cl)cc1
Product: C=[C-]C(O)(C=C)c1ccc(Cl)cc1
Barrier: 38.1 ± 0.9 kcal/mol

Reactant: C=CC([O-])(C=C)c1ccc(Cl)cc1
Product: C=CC1(C=C)/[C-]=C/C=C(Cl)\C=C/O1
Barrier: 103.7 ± 0.9 kcal/mol

Reactant: COP(=O)(CC(O)C[N+](=O)[O-])OC
Product: C=[N+]([O-])O.COP(=O)(CC=O)OC
Barrier: 46.4 ± 0.9 kcal/mol

Reactant: COP(=O)(CC(O)C[N+](=O)[O-])OC
Product: COP(=O)(CC(O)CON=O)OC
Barrier: 65.3 ± 0.9 kcal/mol

Reactant: COP(=O)(CC(O)C[N+](=O)[O-])OC
Product: COP(=O)(CC(O)/C=[N+](/[O-])O)OC
Barrier: 70.8 ± 0.9 kcal/mol

Reactant: C=[O+]CSC
Product: C=O.C=[S+]C
Barrier: 3.7 ± 0.3 kcal/mol

Reactant: C=[O+]CSC
Product: C=[S+]COC
Barrier: 24.2 ± 0.3 kcal/mol

Reactant: C=[O+]CSC
Product: CO/C=[S+]/C
Barrier: 45.7 ± 0.4 kcal/mol

Reactant: C=[O+]CSC
Product: CCOC=[SH+]
Barrier: 77.9 ± 2.0 kcal/mol

Reactant: C=[O+]CSC
Product: C=[S+]C.[CH]O
Barrier: 87.0 ± 0.4 kcal/mol

Reactant: C#C/C(OC1CO1)=C(/Cl)CC
Product: C#CC(=O)C(Cl)(CC)CC=O
Barrier: 46.2 ± 0.8 kcal/mol

Reactant: C#C/C(OC1CO1)=C(/Cl)CC
Product: C=C=C(OC1CO1)/C(Cl)=C/C
Barrier: 48.0 ± 0.8 kcal/mol

Reactant: C#C/C(OC1CO1)=C(/Cl)CC
Product: CCC(Cl)=C=C=COCC=O
Barrier: 58.4 ± 0.8 kcal/mol

Reactant: C#C/C(OC1CO1)=C(/Cl)CC
Product: C=C=C=C(Cl)CC.O=C1CO1
Barrier: 62.8 ± 0.8 kcal/mol

Reactant: C#C/C(OC1CO1)=C(/Cl)CC
Product: C#C[C@@]1(O[C@H]2CO2)CC[C@H]1Cl
Barrier: 80.8 ± 2.1 kcal/mol

Reactant: C#C/C(OC1CO1)=C(/Cl)CC
Product: C=C(Cl)C(=C=CC)OC1CO1
Barrier: 81.0 ± 0.8 kcal/mol